Calculated reactions, lowest barriers found (gas phase, electronic energies; products apart; closed-shell steps only)

reaction, barrier, reaction energy (kJ/mol)
CC1=CC=C=C1C(O)O>>CC1=C2[C@H](O)O[C@H]2C=C1,79 ± 2,-160 ± 2
CC1=CC=C=C1C(O)O>>CC1=CC=C=C1C=O.O,194 ± 8,23 ± 9
C=C(C)OCC(Cl)OC>>C=C(Cl)OC.CC(C)=O,231 ± 3,20 ± 3
C=C(C)OCC(Cl)OC>>C=C(C)OC(CCl)OC,240 ± 3,-2 ± 3
C=C(C)OCC(Cl)OC>>C=C(C)OC(Cl)COC,311 ± 3,23 ± 3
C=C(C)OCC(Cl)OC>>C=C(C)OCC=O.CCl,339 ± 3,39 ± 3
C=C(C)OCC(Cl)OC>>C#CC.COC(Cl)CO,349 ± 3,132 ± 3
C=C(C)OCC(Cl)OC>>C=CC.COC(Cl)C=O,353 ± 9,65 ± 3
CO[C@]1(SC)CCC[C@@H]1C>>C=S.CO[C@@H]1CCC[C@@H]1C,298 ± 9,122 ± 3
CO[C@]1(SC)CCC[C@@H]1C>>CC1CCCC1=O.CSC,317 ± 3,-6 ± 3
CCC(C=O)(CCO)N(C)C>>CC[C@]1(N(C)C)CCO[C@@H]1O,157 ± 3,-33 ± 3
CCC(C=O)(CCO)N(C)C>>C=C.CN(C)/C(=C/O)CCO,251 ± 3,121 ± 3
CCC(C=O)(CCO)N(C)C>>C=NC.CC/C(=C\O)CCO,263 ± 3,78 ± 3
CCC(C=O)(CCO)N(C)C>>CCC(=C=O)CCO.CNC,331 ± 9,77 ± 3
CCC(C=O)(CCO)N(C)C>>[CH2-][NH+](C)C(C=O)(CC)CCO,340 ± 3,249 ± 3
CCC(C=O)(CCO)N(C)C>>C=O.CCC(C)(C=O)N(C)C,345 ± 3,71 ± 3
C=C=N/C=C(/C)C1CPN1>>C=C1[N-]C=C(C)C2CP[NH+]12,68 ± 3,48 ± 3
C=C=N/C=C(/C)C1CPN1>>C=C1CPN/C=C(C)/C=N\1,212 ± 3,-33 ± 3
C=C=N/C=C(/C)C1CPN1>>C=C/N=C\[C@@]1(C)[C@H]2NP[C@H]21,280 ± 9,38 ± 3
Br[C@]12CS[C@H](CO1)C2>>SCC1(Br)C=CCO1,272 ± 9,34 ± 2
Br[C@]12CS[C@H](CO1)C2>>SCC1(Br)CC=CO1,285 ± 9,31 ± 2
Br[C@]12CS[C@H](CO1)C2>>OCC1CC(Br)=CS1,298 ± 3,17 ± 2
Br[C@]12CS[C@H](CO1)C2>>O=C[C@@H]1C[C@@H](Br)CS1,336 ± 9,-24 ± 2
Br[C@]12CS[C@H](CO1)C2>>Br[C@H]1OC[C@H]2SC[C@@H]12,522 ± 3,49 ± 2
CO/C(O)=C/OCSC>>CO.CSCOC=C=O,202 ± 3,107 ± 3
CC1(C)NC1/C=C\Cl>>CC(C)=[NH+][CH-]/C=C\Cl,176 ± 2,47 ± 2
CC1(C)NC1/C=C\Cl>>C=C(C)N/C=C/CCl,254 ± 2,-43 ± 2
CC1(C)NC1/C=C\Cl>>CC1(C)C=CC(Cl)N1,257 ± 9,-99 ± 2
CC1(C)NC1/C=C\Cl>>CC(C)=NC/C=C\Cl,302 ± 2,-36 ± 2
CC1(C)NC1/C=C\Cl>>CC(C)=N/C=C\CCl,315 ± 2,-56 ± 2
CC1(C)NC1/C=C\Cl>>C[C@]12C[C@H](CCl)[C@H]1N2,447 ± 3,25 ± 2